Calculated relative energies of isomers, kcal/mol (gas phase, no zero-point energy; best shapes found; machine-learned potential, ±0.6 kcal/mol)

| isomer | energy |
|---|---|
| CCC1(C#N)CCS1 | 0.0 |
| CCC(=C=N)CC=S | 27.5 |
| CCC1=C=NSCC1 | 43.1 |

---

| isomer | energy |
|---|---|
| CCC(F)CSC | 0.0 |
| CSCC(C)CF | 2.5 |
| CCC(CF)SC | 2.6 |

---

| isomer | energy |
|---|---|
| CC1=NC1(F)CC=P | 0.0 |
| C#C[C@]1(F)C[C@H](P)N1 | 13.3 |
| C=C1N2[C@@H](P)C[C@@]12F | 22.8 |

---

| isomer | energy |
|---|---|
| CC1(C)NCC=C1N | 0.0 |
| C=C(C)/C(N)=C/NC | 13.8 |
| C=C(C)/C(N)=C\CN | 14.5 |
| C=NCC(N)=C(C)C | 16.0 |
| CC(C)C(=N)C1CN1 | 20.5 |
| CC(C)=C(N)C1CN1 | 22.8 |
| C=[NH+][CH-]C(N)=C(C)C | 39.6 |